Calculated reactions, lowest barriers found (electronic energies, gas phase; relative to the pair in contact; products in contact; from a machine-learned potential, ±0.5 kcal/mol)

From C=[OH+].FCCCl

| product | barrier (kcal/mol) | reaction energy (kcal/mol) | kind |
|---|---|---|---|
| C1C[Cl+]1.OCF | 8 | +2 |  |
| C[CH+]Cl.OCF | 25 | -1 |  |
| [OH2+]CC(Cl)CF | 52 | -22 | addition |


From CCCl.C[C+](C)C

| product | barrier (kcal/mol) | reaction energy (kcal/mol) | kind |
|---|---|---|---|
| CC[Cl+]CC(C)C | 18 | +3 | addition |
| C1C[Cl+]1.CC(C)C | 35 | +32 |  |


From C[C+](C)C.FC(F)(F)OCCl

| product | barrier (kcal/mol) | reaction energy (kcal/mol) | kind |
|---|---|---|---|
| CC(C)(C)F.FC(F)=[O+]CCl | 12 | +10 | halogen transfer |